Lowest calculated barriers found (gas phase, electronic energies; reactants and products apart; closed-shell steps only)

reaction, barrier, reaction energy (eV)
CN(C)[C@H]1CCNB[C@H]1S >> BNCCC(C=S)N(C)C  2.41 ± 0.03  1.24 ± 0.03
CN(C)[C@H]1CCNB[C@H]1S >> BNCC/C(=C\S)N(C)C  2.46 ± 0.03  0.99 ± 0.03
CN(C)[C@H]1CCNB[C@H]1S >> CN(C)CCCNBC=S  3.24 ± 0.03  0.82 ± 0.03
CN(C)[C@H]1CCNB[C@H]1S >> CCNB/C(S)=C/N(C)C  3.89 ± 0.09  0.36 ± 0.03
CN(C)[C@H]1CCNB[C@H]1S >> B=NCCC(CS)N(C)C  4.23 ± 0.03  1.44 ± 0.03
CN(C)[C@H]1CCNB[C@H]1S >> C=NB[C@@H](S)[C@H](C)N(C)C  5.11 ± 0.03  1.18 ± 0.03
CC1(N=O)C=N1.C[C@H]1N2C[C@@]12N >> C[C@H]1N2C[C@@]12N[C@@H]1N[C@]1(C)N=O  1.16 ± 0.04  -1.15 ± 0.04
C=NOCC1(C)SN1C >> C=NOC/C(C)=[N+](\C)[S-]  1.26 ± 0.03  -0.19 ± 0.03
C=NOCC1(C)SN1C >> C=NOCC(=C)N(C)S  2.25 ± 0.03  0.04 ± 0.03
O=C(F)P(Br)/N=C1/[C@H]2[C@H](F)N12 >> O=C(F)P(Br)N=C=N/C=C/F  1.05 ± 0.03  -1.52 ± 0.03
O=C(F)P(Br)/N=C1/[C@H]2[C@H](F)N12 >> O=C(F)P(Br)N=C=C/N=C/F  1.46 ± 0.03  -0.95 ± 0.03
O=C(F)P(Br)/N=C1/[C@H]2[C@H](F)N12 >> [O-]/C(F)=P(/Br)=N\C1=C2C(F)[NH+]12  2.64 ± 0.04  1.33 ± 0.04
CC1C=C(C(Br)=C=O)CC1 >> C[C@H]1CCC2=C(Br)C(=O)[C@@H]21  1.23 ± 0.03  0.29 ± 0.03
CC1C=C(C(Br)=C=O)CC1 >> Br.CC1=CC(=C=C=O)CC1  2.70 ± 0.03  0.86 ± 0.03
CC1C=C(C(Br)=C=O)CC1 >> C.O=C=C(Br)C1=CCC=C1  3.40 ± 0.03  0.77 ± 0.03
CCC(=S)CS.S=CCl >> C/C=C(/CS)SC(S)Cl  0.82 ± 0.03  -0.61 ± 0.03
CCC(=S)CS.S=CCl >> CCC(=S)CSC(S)Cl  1.07 ± 0.03  -0.76 ± 0.03
CCC(=S)CS.S=CCl >> CCC(=S)CSC=S.Cl  1.25 ± 0.03  -0.45 ± 0.03